Partners for FC(F)(F)c1ccco1: lowest computed barriers found (gas phase, no zero-point energy; relative to separate molecules; ±0.04 eV)

| partner | products | barrier (eV) | reaction energy (eV) |
|---|---|---|---|
| borane | BC1(C(F)(F)F)CC=CO1 | 0.00 | -0.75 |
| ozone | FC(F)(F)C1=C[C@H]2OOO[C@H]2O1 | 0.26 | -1.96 |
| nitrone | CN1C[C@]2(C(F)(F)F)OC=C[C@@H]2O1 | 0.74 | -0.87 |
| furan | FC(F)(F)[C@]12C=C[C@H](O1)[C@@H]1OC=C[C@@H]12 | 1.31 | -0.01 |
| pyrrole | FC(F)(F)C1=C[C@H]2[C@@H](O1)[C@H]1C=C[C@@H]2N1 | 1.51 | +0.40 |
| pyridine | FC(F)(F)C1=C[C@H]2[C@@H](O1)[C@@H]1C=C[C@H]2N=C1 | 1.62 | +0.37 |
| silane | FC(F)(F)C1([SiH3])C=CCO1 | 1.67 | -0.40 |
| phenol | O=C1C=CC=C[C@H]1[C@@H]1C=C(C(F)(F)F)OC1 | 1.85 | +0.54 |